Loss of nitrogen: 4 computed examples (gas phase, no zero-point energy; products apart, ions in contact; ±2 kJ/mol)

reaction energy in kJ/mol
C/C=C/C(S)(CC)N=N → CC/C=C(/S)CC.N#N: -227
C/C=C/C(S)(CC)N=N → CC/C=C(\S)CC.N#N: -234
C=C/C(=C\O)N=N → CC=C=CO.N#N: -158
[N-]=[N+]=N[SiH3-]C1CS1 → N#N.N=[SiH2-]C1CS1: -192